Calculated relative energies of isomers, kJ/mol (gas phase, no zero-point energy; best shapes found; machine-learned potential)

CC1(C)CCC(=N)O1  0
CC(C)(O)CCC#N  22 ± 2
CC1(O)CCC(=N)C1  29 ± 2
CC(C)(O)CC=C=N  131 ± 2

C[C@@H]1CC[C@](O)(F)C1  0
CCCC(=O)C(C)F  45 ± 2
C=CC(O)(F)CCC  73 ± 2

CC(C)=C1OCSNCC1=N  0
CC(C)=C(OCS)C(=N)C=N  11 ± 3
C=C(C)/C(OCS)=C(\N)C=N  20 ± 3
C=C(C)C1(OCS)NCC1=N  68 ± 3

C#CC(=C)/C=C\C  0
C#C[C@@H]1C[C@H]1C=C  38 ± 1
C=C[C@@H]1[C@H]2C(=C)[C@@H]12  90 ± 1

NC1COCS1  0
N=CCOCS  65 ± 2
N/C=C/OCS  82 ± 2

CN1C=CCC(N)C1  0
CN1CC=CC1CN  37 ± 2
C=C1CN(C)CC1N  37 ± 2
CN1C[C@@H](N)[C@H]2C[C@H]21  64 ± 2
CN(CC=N)C1CC1  120 ± 2